Computed reactions, easiest found (gas phase, no zero-point energy; relative to separate molecules; products apart, ions in contact; from a machine-learned potential)

**NC1(F)CN1.O=C1CC=CP1**

| product | barrier (kcal/mol) | reaction energy (kcal/mol) | kind |
|---|---|---|---|
| O=C1C[C@@H](N[C@]2(F)CN2)CP1 | 54.8 ± 0.8 | -17.9 ± 0.8 | addition |
| N[C@@]1(F)CN1[C@@H]1CCC(=O)P1 | 60.5 ± 0.8 | -17.9 ± 0.8 | addition |
| O=C1CC[C@@H](N[C@]2(F)CN2)P1 | 62.1 ± 0.8 | -15.0 ± 0.8 | addition |
| N[C@@]1(F)CN1[C@H]1CCC(=O)P1 | 76.5 ± 0.8 | -17.0 ± 0.8 | addition |

**C#CCCl.[CH2-][S+](C)C**

| product | barrier (kcal/mol) | reaction energy (kcal/mol) | kind |
|---|---|---|---|
| C=C=CC[S+](C)C.[Cl-] | 12.4 ± 0.6 | -44.0 ± 0.6 |  |
| C#CCC[S+](C)C.[Cl-] | 21.0 ± 0.6 | -46.1 ± 0.6 | substitution at carbon |

**COn1oc(S)nc1=S**

| product | barrier (kcal/mol) | reaction energy (kcal/mol) | kind |
|---|---|---|---|
| CON1S/C1=N/C(=O)S | 8.7 ± 0.6 | -3.4 ± 0.6 | [1,5] shift of a group |
| C=O.Sc1noc(S)n1 | 24.0 ± 0.7 | -30.9 ± 0.6 | loss of formaldehyde |
| COn1oc(=S)[nH]c1=S | 32.0 ± 0.6 | -11.7 ± 0.6 | [1,3] hydrogen shift |

**N#CN(O)[C@@H]1C[C@H]1O**

| product | barrier (kcal/mol) | reaction energy (kcal/mol) | kind |
|---|---|---|---|
| N#C/N=C\C(O)CO | 51.5 ± 2.1 | -49.2 ± 0.6 |  |
| C=CC(O)N=C=NO | 53.1 ± 0.6 | -0.9 ± 0.6 |  |
| N=C=NO.OC1C=C1 | 68.7 ± 0.6 | 49.0 ± 0.6 |  |
| CC(C=O)N(O)C#N | 77.0 ± 0.6 | -19.0 ± 0.6 |  |
| N=C1ON1[C@@H]1C[C@H]1O | 78.3 ± 0.6 | 9.5 ± 0.6 |  |